Computed reactions, easiest found (electronic energies, gas phase; products apart; closed-shell steps only; from a machine-learned potential)

From C=CCCCC1CC1

| product | barrier (kcal/mol) | reaction energy (kcal/mol) | kind |
|---|---|---|---|
| C=CC.C=CC1CC1 | 59.3 ± 0.3 | 21.9 ± 0.3 | loss of propene |
| C=C.C=CCC1CC1 | 77.8 ± 0.3 | 25.6 ± 0.3 | loss of ethylene |
| C=C1CCCCCC1 | 78.4 ± 2.1 | -24.9 ± 0.3 |  |
| C=CCC/C=C\CC | 79.5 ± 2.0 | -6.4 ± 0.3 |  |
| C1CC[C@@H]2C[C@@H]2CC1 | 100.0 ± 0.4 | -19.1 ± 0.3 |  |
| C1CCC(C2CC2)C1 | 102.4 ± 0.4 | -16.2 ± 0.3 |  |
| C1CCC2(CC1)CC2 | 107.4 ± 0.5 | -23.8 ± 0.3 |  |